Calculated reactions (gas phase, no zero-point energy; closed-shell steps only; from a machine-learned potential)

**Cl[C@H]1N[C@H]2CN12**
→ C1=NC=NC1.Cl: barrier 100 ± 2 kJ/mol
→ N=CC/N=C/Cl: barrier 189 ± 2 kJ/mol
→ C1=NC1.N=CCl: barrier 193 ± 2 kJ/mol
→ [CH2-][N+]1=CNC1Cl: barrier 239 ± 9 kJ/mol


**C[C@H]1C=CC(=O)[C@@H](C)O1**
→ C/C=C/C=C=O.CC=O: barrier 256 ± 2 kJ/mol
→ C[C@H]1C[C@H]2C[C@@H](O1)C2=O: barrier 312 ± 9 kJ/mol
→ CC1=C(O)C=CC(C)O1: barrier 315 ± 2 kJ/mol
→ CC1=CC=C(O)C(C)O1: barrier 345 ± 2 kJ/mol